Easiest reactions found, calculated (electronic energies, gas phase; reactants and products apart; closed-shell steps only; machine-learned potential)

reaction, barrier, reaction energy (kcal/mol)
CCC(C)C(=S)C#CF>>C/C=C\C.FC=C=C=S  48.8 ± 0.7  9.3 ± 0.6
CCC(C)C(=S)C#CF>>C=CCC.FC=C=C=S  50.3 ± 0.7  10.7 ± 0.6
CCC(C)C(=S)C#CF>>C[C@H]1CC[C@H](F)C2=C1S2  54.7 ± 0.6  -9.6 ± 0.6
CCC(C)C(=S)C#CF>>CC1CC/C(=C/F)C1=S  57.0 ± 2.1  -47.2 ± 0.6
CCC(C)C(=S)C#CF>>CCC1(C)SC1=C=CF  64.9 ± 0.8  -9.4 ± 0.6
CCC(C)C(=S)C#CF>>CC1CCC(F)=C=C1S  70.5 ± 0.6  -13.3 ± 0.6
CCC(C)C(=S)C#CF>>CCC1CC(F)=C=C1S  101.0 ± 0.6  1.5 ± 0.7
CC12OC(=O)N1C2=S>>CC(=O)C(=S)N=C=O  3.7 ± 0.6  -48.9 ± 0.6
CC12OC(=O)N1C2=S>>CC1(N=C=O)OC1=S  22.6 ± 0.6  -24.6 ± 0.6
CC12OC(=O)N1C2=S>>CC1=NC1=S.O=C=O  23.5 ± 0.6  -27.0 ± 0.6
COC1(CBr)CCC1=O>>C=C(CCC(=O)Br)OC  47.0 ± 0.6  -15.0 ± 0.6
COC1(CBr)CCC1=O>>C=C(CBr)OC.C=C=O  50.5 ± 0.6  19.2 ± 0.6
COC1(CBr)CCC1=O>>COC1(Br)CCCC1=O  54.0 ± 0.6  -21.4 ± 0.6
COC1(CBr)CCC1=O>>C=C.COC(=C=O)CBr  54.1 ± 0.7  37.8 ± 0.6
COC1(CBr)CCC1=O>>C=O.OC1=C(CBr)CC1  63.0 ± 0.6  22.4 ± 0.6
COC1(CBr)CCC1=O>>CCC(=O)/C(=C/Br)OC  63.7 ± 2.2  -2.6 ± 0.6
COC1(CBr)CCC1=O>>CO.O=C1CC=C1CBr  74.1 ± 0.6  17.4 ± 0.6
COC1(CBr)CCC1=O>>COC1(CBr)CC=C1O  84.5 ± 0.6  10.3 ± 0.6
CCC1C=CC=C(C)C1>>CCC1C=C(C)C=CC1  44.6 ± 0.4  0.8 ± 0.4
CCC1C=CC=C(C)C1>>CCC1(C)C=CC=CC1  58.6 ± 0.4  2.1 ± 0.4
CCC1C=CC=C(C)C1>>CC[C@H]1[C@@H]2C=C[C@@H](C)[C@@H]21  65.0 ± 0.4  12.9 ± 0.4
CCC1C=CC=C(C)C1>>C[C@H]1[C@H]2C=C[C@H](C)C[C@@H]12  65.7 ± 2.0  11.7 ± 0.4
CCC1C=CC=C(C)C1>>CC[C@H]1[C@@H]2C=C[C@H](C)[C@@H]21  66.9 ± 0.4  13.6 ± 0.4
CCC1C=CC=C(C)C1>>C=C1C=CCC(CC)C1  68.4 ± 0.4  -0.2 ± 0.4
CCC1C=CC=C(C)C1>>C=C(C)/C=C\C=C/CC  71.9 ± 2.1  20.5 ± 0.4
C/C=N/OC(C=O)CC>>CC#N.CCC(O)C=O  56.5 ± 0.6  -30.8 ± 0.6
C/C=N/OC(C=O)CC>>C/C=N/O/C(=C/O)CC  75.2 ± 0.6  9.9 ± 0.6
CC(=C=N)/N=N\C(=O)F>>CC1=NN(C(=O)F)C1=N  15.7 ± 0.6  -22.3 ± 0.6
CC(=C=N)/N=N\C(=O)F>>CC#CNC(=O)F.N#N  24.1 ± 0.7  -57.2 ± 0.6
CC(=C=N)/N=N\C(=O)F>>C/C(=N\N=C=O)C(=N)F  47.3 ± 0.6  -31.5 ± 0.6
CC(CS)N(C)/C(N)=N/N>>CC(CS)[NH+](C)C(=N)[N-]N  47.0 ± 0.7  30.1 ± 0.7
CC(CS)N(C)/C(N)=N/N>>C/N=C(\N)NN.C=CCS  58.3 ± 0.7  21.9 ± 0.7
CC(CS)N(C)/C(N)=N/N>>CC(CS)N(C)/C(N)=[NH+]/[NH-]  66.1 ± 0.7  30.1 ± 0.7
CC(CS)N(C)/C(N)=N/N>>C=C(C)N(C)/C(N)=N/N.S  75.8 ± 0.7  17.7 ± 0.7
CC(CS)N(C)/C(N)=N/N>>C=S.CCN(C)/C(N)=N/N  79.5 ± 0.7  28.0 ± 0.7
CC#CSC1=C2CN2C(=O)C1>>C=C1N=C([O-])C/C1=[S+]/C#CC  21.4 ± 2.1  -10.4 ± 2.2
CC#CSC1=C2CN2C(=O)C1>>CC#CSC(C=C=O)C1=NC1  55.3 ± 0.8  0.7 ± 0.8
C=COCCF.FCC1C[SiH2]1>>FCCOCC[Si@H]1C[C@H]1CF  50.7 ± 0.8  -28.5 ± 0.8
CCC[SiH3].N=C(CN)CF>>CCC[SiH2]NC(CN)CF  43.0 ± 0.8  -37.1 ± 0.7
CCC[SiH3].N=C(CN)CF>>CCC[SiH2]NCC(=N)CF.[H][H]  46.8 ± 0.7  -7.9 ± 0.7
CCC[SiH3].N=C(CN)CF>>CCC[SiH2]/N=C(\CN)CF.[H][H]  47.2 ± 0.7  -3.7 ± 0.7
NCCPC(O)Cl>>Cl.NCCPC=O  34.8 ± 0.5  11.5 ± 0.5
NCCPC(O)Cl>>NCC[PH2](Cl)C=O  47.9 ± 0.5  11.9 ± 0.5
NCCPC(O)Cl>>C=CPC(O)Cl.N  57.7 ± 0.5  14.8 ± 0.5
NCCPC(O)Cl>>NCC/P=C\Cl.O  60.7 ± 0.5  11.9 ± 0.5
NCCPC(O)Cl>>NCC/P=C/Cl.O  61.6 ± 0.5  13.9 ± 0.5
NCCPC(O)Cl>>C=PC(O)Cl.CN  74.9 ± 0.5  25.7 ± 0.5
NCCPC(O)Cl>>C=N.CPC(O)Cl  103.5 ± 0.5  20.6 ± 0.5
CC1C=NCC1=C=O>>CC1C=NC=C1C=O  72.3 ± 0.6  -8.2 ± 0.6
CC1C=NCC1=C=O>>C=C/C=N\CC#CO  72.5 ± 0.6  51.2 ± 0.6
CC1C=NCC1=C=O>>[CH]/N=C\C(C)C=C=O  73.7 ± 0.6  47.8 ± 0.6
CC1C=NCC1=C=O>>[C-]#[N+]CC(=C=O)CC  74.8 ± 0.6  17.7 ± 0.6
CC1C=NCC1=C=O>>CC1[C]NCC1=C=O  77.4 ± 0.6  32.9 ± 0.6